Loss of ketene: 6 computed examples (gas phase, no zero-point energy; products apart; closed-shell steps only; ±3 kJ/mol)

reaction energy, barrier in kJ/mol
C=C(O)N=C=C(F)CO | C=C=O.N#CC(F)CO | -65 | 125
C=C(O)N=C=C(F)CO | C=C=O.N=C=C(F)CO | 62 | 203
C=COC(C)(C)C#N | C=C=O.CC(C)=C=N | 124 | 268
CCC1(C(C)=O)CC=C1F | C=C=O.CCC1=C(F)CC1 | 113 | 284
CC(=O)OC1CN1CC#N | C=C=O.N#CCN1CC1O | 163 | 314
CC(=O)OC1CN1CC(=O)O | C=C=O.O=C(O)CN1CC1O | 155 | 321